Isomers, calculated energies in kcal/mol (gas phase, no zero-point energy; best shapes found; machine-learned potential, ±0.6 kcal/mol)

C/C=C(Br)/C=C\C=O < CCC(Br)=C=CC=O < CC/C(Br)=C1\C=CO1 < CCC(Br)=C=C=CO < CC1C(Br)=C1/C=C\O
0.0, 12.0, 27.2, 29.4, 34.2